[R]C=C with methoxide (hydrogen transfer between molecules): calculated barriers for 5 substituents R (gas phase, electronic energies; relative to the pair in contact; products in contact; lowest routes found)

R = cyano: C=CC#N.C[O-] → CO.[CH-]=CC#N

barrier, reaction energy (kcal/mol)
- fluoro  5.8 ± 0.3  4.8 ± 0.3
- cyano  7.4 ± 0.4  5.3 ± 0.4
- 4-chlorophenyl  13.6 ± 0.8  12.9 ± 0.8
- methylsulfinyl  14.2 ± 0.5  12.7 ± 0.5
- acetyl  15.2 ± 0.3  12.3 ± 0.3